Computed reactions, easiest found (gas phase, electronic energies; products apart; closed-shell steps only; from a machine-learned potential)

reactant: CON1[C@@H](C)[C@H]1P
product: CONC(C)C=P
barrier: 194 ± 2 kJ/mol
reaction energy: -37 ± 2 kJ/mol

reactant: CON1[C@@H](C)[C@H]1P
product: CC1C=N1.COP
barrier: 244 ± 2 kJ/mol
reaction energy: -44 ± 2 kJ/mol

reactant: CON1[C@@H](C)[C@H]1P
product: C=CC(P)NOC
barrier: 271 ± 2 kJ/mol
reaction energy: -23 ± 2 kJ/mol

reactant: C[C@H]1O[C@@]2(C)C[C@@H]1C2
product: C=C1CC(C(C)O)C1
barrier: 305 ± 1 kJ/mol
reaction energy: 29 ± 1 kJ/mol

reactant: C[C@H]1O[C@@]2(C)C[C@@H]1C2
product: CC1=C[C@H]([C@@H](C)O)C1
barrier: 316 ± 2 kJ/mol
reaction energy: 23 ± 1 kJ/mol

reactant: FCC1C=C1c1ccc(F)cc1
product: C=C(/C=C\F)c1ccc(F)cc1
barrier: 299 ± 4 kJ/mol
reaction energy: -108 ± 4 kJ/mol

reactant: FCC1C=C1c1ccc(F)cc1
product: FCC1=CC/1=C1\C=CC(F)=CC1
barrier: 334 ± 4 kJ/mol
reaction energy: 168 ± 4 kJ/mol

reactant: O=[N+]([O-])CSCCCl
product: C=[N+]([O-])O.S=CCCl
barrier: 209 ± 3 kJ/mol
reaction energy: 150 ± 2 kJ/mol

reactant: O=[N+]([O-])CSCCCl
product: O=NOCSCCCl
barrier: 229 ± 2 kJ/mol
reaction energy: 0 ± 2 kJ/mol

reactant: O=[N+]([O-])CSCCCl
product: ON1CSCC(Cl)O1
barrier: 249 ± 9 kJ/mol
reaction energy: 28 ± 2 kJ/mol

reactant: O=[N+]([O-])CSCCCl
product: [O-]/[N+](O)=C\SCCCl
barrier: 255 ± 2 kJ/mol
reaction energy: 44 ± 2 kJ/mol

reactant: O=[N+]([O-])CSCCCl
product: C=S.O=NOCCCl
barrier: 326 ± 2 kJ/mol
reaction energy: 110 ± 2 kJ/mol